Substituent effects on [R]CC(=O)OC(C)C[SiH3], calculated (gas phase, no zero-point energy; products apart; lowest routes found; ±3 kJ/mol)

R = trifluoromethyl: CC(C[SiH3])OC(=O)CC(F)(F)F → C=CC[SiH3].O=C(O)CC(F)(F)F

| R | barrier (kJ/mol) | reaction energy (kJ/mol) |
|---|---|---|
| bromo | 199 | 80 |
| trifluoromethyl | 201 | 78 |
| acetoxy | 205 | 78 |
| vinyl | 206 | 76 |
| chloro | 207 | 78 |
| H | 211 | 75 |